Easiest reactions found, calculated (electronic energies, gas phase; products apart; ±0.8 kcal/mol)

{
  "reactant": "CO/C(CC(C)=O)=N/CC(N)=O",
  "reactions_kcal_mol": [
    {
      "product": "CO/C(CC(C)=O)=N/CC(=N)O",
      "barrier": 47.8,
      "reaction_energy": 12.2,
      "type": "[1,3] hydrogen shift"
    },
    {
      "product": "CC(=O)CC(=O)N(C)CC(N)=O",
      "barrier": 56.5,
      "reaction_energy": -17.4,
      "type": "[1,3] shift of a group"
    },
    {
      "product": "COC(/C=C(\\C)O)=N/CC(N)=O",
      "barrier": 63.5,
      "reaction_energy": 8.0,
      "type": "[1,3] hydrogen shift"
    },
    {
      "product": "C=C(O)C/C(=N\\CC(N)=O)OC",
      "barrier": 71.1,
      "reaction_energy": 10.8,
      "type": "[1,3] hydrogen shift"
    },
    {
      "product": "C=NC(CC(C)=O)OC.N=C=O",
      "barrier": 78.4,
      "reaction_energy": 31.1,
      "type": "loss of isocyanic acid"
    },
    {
      "product": "CO/C(CC(C)=O)=N/C=C(\\[NH3+])[O-]",
      "barrier": 79.3,
      "reaction_energy": 37.3,
      "type": "[1,3] hydrogen shift"
    }
  ]
}